Easiest reactions found, calculated (electronic energies, gas phase; products apart; ±0.8 kcal/mol)

reaction, barrier, reaction energy (kcal/mol)
CN(C)C#CSN(C)/N=C/[SiH3]>>C/N=N\C([SiH3])C(=C=S)N(C)C  29.8  -8.3
CN(C)C#CSN(C)/N=C/[SiH3]>>C=N/N=C/[SiH3].CN(C)C=C=S  38.3  4.8